Lowest calculated barriers found (gas phase, electronic energies; products apart; ±0.02 eV)

Reactant: [BH3-][O+]1CC1S
Product: BOCC=S.[H][H]
Barrier: 0.64 eV
Reaction energy: -1.05 eV

Reactant: [BH3-][O+]1CC1S
Product: BOCCS
Barrier: 1.07 eV
Reaction energy: -2.67 eV

Reactant: [BH3-][O+]1CC1S
Product: BOC(C)S
Barrier: 1.80 eV
Reaction energy: -2.76 eV

Reactant: [BH3-][O+]1CC1S
Product: BO.C=CS
Barrier: 1.97 eV
Reaction energy: -2.07 eV

Reactant: C[C@@H](O)[C@](C)(S)Cl
Product: CC(=S)C(C)O.Cl
Barrier: 1.95 eV
Reaction energy: 0.59 eV

Reactant: C[C@@H](O)[C@](C)(S)Cl
Product: CC(C)(S)C=O.Cl
Barrier: 2.52 eV
Reaction energy: 0.40 eV

Reactant: C[C@@H](O)[C@](C)(S)Cl
Product: C=C(Cl)C(C)O.S
Barrier: 2.98 eV
Reaction energy: 1.01 eV

Reactant: C[C@@H](O)[C@](C)(S)Cl
Product: C=CC(C)(S)Cl.O
Barrier: 3.26 eV
Reaction energy: 0.81 eV

Reactant: C[C@@H](O)[C@](C)(S)Cl
Product: CC(=S)Cl.CCO
Barrier: 3.41 eV
Reaction energy: 1.03 eV

Reactant: C[C@@H](O)[C@](C)(S)Cl
Product: CC(S)Cl.CC=O
Barrier: 4.08 eV
Reaction energy: 0.77 eV